Isomers by computed energy, kcal/mol (gas phase, electronic energies; best shapes found; ±0.6 kcal/mol)

N=C(CO)CC(=O)O  0.0
NC(O)/C=C/C(=O)O  1.6
O=C(O)C[C@@H]1N[C@@H]1O  14.8
OC1(O)C[C@@H]2N[C@@H]2O1  22.5
OC(O)=C[C@@H]1N[C@@H]1O  38.4

C=C([O-])C(=[NH2+])C(C)(CC)OC  0.0
C=C1O[C@@]1(N)[C@](C)(CC)OC  9.0
CCC(C)(OC)/C(N)=C1/CO1  17.9